Loss of hydrogen fluoride, calculated reaction energy and barrier (electronic energies, gas phase; products apart; closed-shell steps only)

reaction energy, barrier in kcal/mol
C=C(C)/C(=C/Br)CCF → C=C/C(=C\Br)C(=C)C.F: 12.3 ± 0.6, 62.3 ± 0.6
C=CC(=C)[SiH2]C(=O)F → C=CC(=C)[SiH]=C=O.F: 34.3 ± 0.6, 56.2 ± 0.6
CC1(F)C=C(N=O)C1=O → C=C1C=C(N=O)C1=O.F: 13.1 ± 2.1, 64.6 ± 2.1
CC(F)(P)CCl → CC(=P)CCl.F: 10.3 ± 0.4, 52.0 ± 0.4
C[C@@H]1C[C@@H]2N(F)[C@]2(N)C1 → CC1CC=NC(=N)C1.F: -53.5 ± 0.6, 41.6 ± 2.1
C[C@@H]1C[C@@H]2N(F)[C@]2(N)C1 → CC1CN=CC(=N)C1.F: -48.1 ± 0.6, 55.4 ± 0.7
CCC[C@@]1(F)OC[C@@H]1N → CC/C=C1\OCC1N.F: 22.3 ± 0.6, 48.4 ± 0.6
C/C(=C(\Cl)C(C)(C)F)C(O)Cl → C=C(C)/C(Cl)=C(/C)C(O)Cl.F: 11.7 ± 0.8, 59.7 ± 0.8
C[C@@]1(F)C=C(O)C[C@@H]1Cl → C=C1C=C(O)CC1Cl.F: 13.5 ± 0.6, 51.6 ± 0.6
C=C[C@@H](F)C[C@@H](C)Br → C=C=CCC(C)Br.F: 24.9 ± 0.6, 77.5 ± 0.6
F[C@@H]1C[C@H]1N[SiH3] → F.[SiH3]NC1C=C1: 34.6 ± 0.4, 77.6 ± 0.4
C=C[C@@](C)(F)[C@@]1(F)CO1 → C=C=C(C)C1(F)CO1.F: 24.4 ± 0.6, 74.8 ± 0.6
FC(F)(F)/C=C\OCOC(F)(F)F → F.FC(F)=C=COCOC(F)(F)F: 41.4 ± 0.9, 78.3 ± 0.9